Computed reactions, easiest found (electronic energies, gas phase)

Start: [BH3-]/[O+]=C(\C)OC(=O)CO
  BOC(C)OC(=O)CO   barrier 71 ± 3 kJ/mol, ΔE -149 ± 3 kJ/mol  ([1,3] hydrogen shift)

Start: C/C=C1/S[C@@H]2CC[C@@H](C2)S1
  CCC(=S)SC1CC=CC1   barrier 219 ± 3 kJ/mol, ΔE 35 ± 3 kJ/mol
  CCC(=S)SC1C=CCC1   barrier 236 ± 3 kJ/mol, ΔE 34 ± 3 kJ/mol
  C/C=C(\S)SC1CC=CC1   barrier 290 ± 9 kJ/mol, ΔE 75 ± 3 kJ/mol
  C[C@H]1S[C@@]12S[C@H]1CC[C@@H]2C1   barrier 313 ± 9 kJ/mol, ΔE -4 ± 3 kJ/mol
  CC[C@@]12S[C@H]3CC[C@@H](S1)[C@H]32   barrier 424 ± 3 kJ/mol, ΔE 39 ± 3 kJ/mol